Easiest reactions found, calculated (gas phase, no zero-point energy; reactants and products apart; closed-shell steps only; from a machine-learned potential)

ON=C=NN[C@H]1O[C@H]1O
- ON=C=N/N=C/C(O)O: ΔE -18.1 ± 0.6 kcal/mol   activation energy 27.2 ± 0.6 kcal/mol
- O=CC(O)NN=C=NO: ΔE -16.4 ± 0.6 kcal/mol   activation energy 36.6 ± 0.6 kcal/mol
- N#CNO.N=C1OC1O: ΔE -12.6 ± 0.6 kcal/mol   activation energy 42.0 ± 0.7 kcal/mol

C#CCSCO.CC(C=O)NN
- C[C@H](NN)[C@@H](O)C=C=CSCO: ΔE -19.8 ± 0.8 kcal/mol   activation energy 24.4 ± 0.8 kcal/mol
- C=C(CSCO)C(=O)C(C)NN: ΔE -43.3 ± 0.8 kcal/mol   activation energy 48.9 ± 0.9 kcal/mol

OCC[C@]1([C@@H](O)Cl)CCO1
- Cl.O=CC1(CCO)CCO1: ΔE 14.3 ± 0.7 kcal/mol   activation energy 34.2 ± 0.7 kcal/mol
- C=C.O=C(CCO)C(O)Cl: ΔE 8.2 ± 0.7 kcal/mol   activation energy 62.8 ± 0.7 kcal/mol
- OC(Cl)C1(O)CCOCC1: ΔE -20.1 ± 0.7 kcal/mol   activation energy 65.1 ± 0.8 kcal/mol
- C=C(CCO)C(O)Cl.C=O: ΔE 14.0 ± 0.7 kcal/mol   activation energy 66.9 ± 2.1 kcal/mol
- OC/C=C(/CCO)C(O)Cl: ΔE 1.0 ± 0.7 kcal/mol   activation energy 68.5 ± 0.7 kcal/mol

C/N=C(\O)NC(C)(C)N
- CC(C)=N.CNC(=N)O: ΔE 11.9 ± 0.6 kcal/mol   activation energy 32.8 ± 0.6 kcal/mol
- C/N=C(\[O-])[NH2+]C(C)(C)N: ΔE 11.6 ± 0.6 kcal/mol   activation energy 35.2 ± 0.6 kcal/mol
- C/N=C(\O)[N-]C(C)(C)[NH3+]: ΔE 41.6 ± 0.6 kcal/mol   activation energy 46.6 ± 0.6 kcal/mol
- C/N=C(\O)N=C(C)C.N: ΔE 18.0 ± 0.6 kcal/mol   activation energy 52.2 ± 0.6 kcal/mol
- CN=C=NC(C)(C)N.O: ΔE 20.9 ± 0.6 kcal/mol   activation energy 58.1 ± 0.6 kcal/mol

C=CC(=S)CCNC
- C=CC(=C)S.C=NC: ΔE 23.2 ± 0.6 kcal/mol   activation energy 34.0 ± 0.6 kcal/mol
- C=C=C(S)CCNC: ΔE 18.3 ± 0.6 kcal/mol   activation energy 63.0 ± 0.6 kcal/mol
- C=CC1(S)CCN1C: ΔE 10.7 ± 0.6 kcal/mol   activation energy 79.1 ± 0.6 kcal/mol

CC[C@H]1CCC(=C=O)[C@H]1C
- C=CC(CC)CCC#CO: ΔE 46.9 ± 0.4 kcal/mol   activation energy 73.5 ± 0.4 kcal/mol
- C[C@H]1[C@@H]2CC[C@@]1([C]O)CC2: ΔE 37.7 ± 0.4 kcal/mol   activation energy 81.5 ± 0.4 kcal/mol

C#CCPN(N)CC=C(C)C
- C#CC[P-]N([NH3+])CC=C(C)C: ΔE 37.9 ± 0.8 kcal/mol   activation energy 50.0 ± 0.8 kcal/mol

C#CC(O)CCl.C/C=C(/C)PS
- C=C([C@H](O)CCl)[C@@H](C)/C(C)=P/S: ΔE -44.3 ± 0.8 kcal/mol   activation energy 23.4 ± 0.8 kcal/mol
- C=C[C@](C)(/C=C/[C@@H](O)CCl)PS: ΔE -38.5 ± 0.9 kcal/mol   activation energy 31.3 ± 0.9 kcal/mol

C[C@H]1[Si@H](C)[C@](C)(O)C1(C)C
- C=C1[Si@@H](C)[C@H](C)C1(C)C.O: ΔE 11.7 ± 0.7 kcal/mol   activation energy 63.2 ± 0.7 kcal/mol
- CC(=O)[Si@@H](C)[C@H](C)C(C)C: ΔE -8.5 ± 0.7 kcal/mol   activation energy 77.8 ± 0.7 kcal/mol

CC#CC(Br)C(=O)NC
- CNC(=O)C=C=C(C)Br: ΔE -2.6 ± 0.6 kcal/mol   activation energy 47.0 ± 2.1 kcal/mol
- Br.C=C=C=CC(=O)NC: ΔE 25.4 ± 0.7 kcal/mol   activation energy 51.4 ± 0.6 kcal/mol
- CC#C/C(Br)=C(/O)NC: ΔE 15.9 ± 0.6 kcal/mol   activation energy 59.3 ± 0.6 kcal/mol
- CC=C=CBr.CN=C=O: ΔE 19.6 ± 0.6 kcal/mol   activation energy 60.8 ± 0.7 kcal/mol
- CNc1oc(C)cc1Br: ΔE -12.5 ± 0.6 kcal/mol   activation energy 72.7 ± 0.6 kcal/mol
- CC#CCBr.CN=C=O: ΔE 17.1 ± 0.6 kcal/mol   activation energy 82.1 ± 0.7 kcal/mol
- CC1=CC(Br)C(=O)N1C: ΔE -30.6 ± 0.6 kcal/mol   activation energy 87.4 ± 0.6 kcal/mol

C=C(/N=C/CNNC)C(C)N
- C=C=NCCNNC.C=CN: ΔE 31.2 ± 0.8 kcal/mol   activation energy 71.5 ± 0.8 kcal/mol
- C=C(/N=C/CN)C(C)N.C=N: ΔE -4.4 ± 0.8 kcal/mol   activation energy 73.0 ± 0.8 kcal/mol

CB/C(=C/OC)SC
- CO/C=C\SB(C)C: ΔE -23.5 ± 0.6 kcal/mol   activation energy 58.3 ± 0.6 kcal/mol
- C=[O+]C/C(=[BH-]\C)SC: ΔE 55.2 ± 2.1 kcal/mol   activation energy 74.2 ± 2.1 kcal/mol
- C=[S+][BH-](C)/C=C\OC: ΔE 21.2 ± 0.6 kcal/mol   activation energy 81.0 ± 2.1 kcal/mol
- C=[S+]/C(=[BH-]/C)COC: ΔE 26.5 ± 0.6 kcal/mol   activation energy 82.7 ± 2.1 kcal/mol